Calculated reaction energies (gas phase, electronic energies; reactants and products apart; closed-shell steps only)

reactant: CCP(#[N+][S-])C(C)(F)N=O
product: CC/P=N\SO/N=C(/C)F
reaction energy: -1.03 ± 0.09 eV

reactant: CCP(#[N+][S-])C(C)(F)N=O
product: C=C.CC(F)(N=O)/P=N/S
reaction energy: 0.70 ± 0.09 eV


reactant: CN(C=C=O)C(N)CO
product: CN1C=C(O)NC1CO
reaction energy: -0.45 ± 0.03 eV

reactant: CN(C=C=O)C(N)CO
product: CN1CC(=O)NC1CO
reaction energy: -1.75 ± 0.03 eV

reactant: CN(C=C=O)C(N)CO
product: C/N=C\C=O.N/C=C\O
reaction energy: 0.42 ± 0.03 eV

reactant: CN(C=C=O)C(N)CO
product: C/N=C\C=O.N=CCO
reaction energy: 0.40 ± 0.03 eV


reactant: CP(C)c1cccc(/C=C\C2CO2)c1
product: CC(=O)/C=C\c1cccc(P(C)C)c1
reaction energy: -1.19 ± 0.04 eV


reactant: C[C@H](S)[C@@](O)(SC#N)N1CC1
product: CC(S)C(=O)N1CC1.N=C=S
reaction energy: -0.08 ± 0.03 eV

reactant: C[C@H](S)[C@@](O)(SC#N)N1CC1
product: CC(S)/C(=N/CCO)SC#N
reaction energy: -0.55 ± 0.03 eV


reactant: CC#C/C=C\c1cccc(CO)c1
product: CC1=C=CC=C2C=CC=C(CO)C12
reaction energy: 1.79 ± 0.03 eV


reactant: CC[C@H](CO)[C@H](C)O
product: C=CC(CC)CO.O
reaction energy: 0.70 ± 0.01 eV

reactant: CC[C@H](CO)[C@H](C)O
product: C/C=C(\CC)CO.O
reaction energy: 0.57 ± 0.01 eV

reactant: CC[C@H](CO)[C@H](C)O
product: C=C(CC)C(C)O.O
reaction energy: 0.56 ± 0.01 eV

reactant: CC[C@H](CO)[C@H](C)O
product: C.CCC(C=O)CO
reaction energy: 0.51 ± 0.01 eV

reactant: CC[C@H](CO)[C@H](C)O
product: CC=O.CCCCO
reaction energy: 0.66 ± 0.01 eV

reactant: CC[C@H](CO)[C@H](C)O
product: C=O.CCCC(C)O
reaction energy: 0.88 ± 0.01 eV

reactant: CC[C@H](CO)[C@H](C)O
product: CCC[C@H](O)[C@H](C)O
reaction energy: -0.13 ± 0.01 eV


reactant: N=C=NC=O.OCC1(O)C=C1
product: N=C1N=CO[C@H]2[C@@H]1[C@]2(O)CO
reaction energy: -2.13 ± 0.03 eV

reactant: N=C=NC=O.OCC1(O)C=C1
product: N/C(=N/C=O)OC1(CO)C=C1
reaction energy: -1.22 ± 0.03 eV

reactant: N=C=NC=O.OCC1(O)C=C1
product: N=C=N.O=COC1(CO)C=C1
reaction energy: -0.40 ± 0.03 eV

reactant: N=C=NC=O.OCC1(O)C=C1
product: N=C=NC(O)OCC1(O)C=C1
reaction energy: -0.38 ± 0.03 eV


reactant: CN[C@](N)(CF)[C@@H](C)CF
product: C/N=C(\CF)C(C)CF.N
reaction energy: 0.47 ± 0.03 eV

reactant: CN[C@](N)(CF)[C@@H](C)CF
product: C=C(C)C(N)(CF)NC.F
reaction energy: 0.43 ± 0.03 eV

reactant: CN[C@](N)(CF)[C@@H](C)CF
product: CN/C(CF)=C(\C)CF.N
reaction energy: 0.62 ± 0.03 eV

reactant: CN[C@](N)(CF)[C@@H](C)CF
product: CCCF.CNC(=N)CF
reaction energy: 0.25 ± 0.03 eV

reactant: CN[C@](N)(CF)[C@@H](C)CF
product: CN[C@]([NH3+])([CH-]F)[C@@H](C)CF
reaction energy: 3.03 ± 0.03 eV

reactant: CN[C@](N)(CF)[C@@H](C)CF
product: CN[C@](N)(CF)C[C@@H](C)F
reaction energy: -0.25 ± 0.03 eV